Isomers, calculated energies in eV (gas phase, electronic energies; best shapes found; ±0.03 eV)

COC(=S)Cc1cccs1 < COC(=S)/C=C1\C=CCS1 < COC(=S)/C=C1/CC=CS1 < COC(=S)C=C=C/C=C\S
0.00, 0.47, 0.57, 2.03

CP(C)[CH+]CO < CP(C)CC=[OH+] < CP(C)C1C[OH+]1
0.00, 0.04, 1.29

CCCC1(S)CN(C)CO1 < CCCC(=S)OCN(C)C < CC/C=C(\S)OCN(C)C
0.00, 0.11, 0.69

C=CC(=O)C(N)C=C=CC < C#CC(C)O/C(C=C)=C\N < C#CC(C)O/C(C=N)=C/C
0.00, 0.71, 0.77

CC(=S)[C@H](C)C[C@@H](Cl)C=O < CC(=S)C[C@@H](C)[C@H](Cl)C=O < C[C@@H]1C[C@@]1(C)SO/C=C/Cl
0.00, 0.03, 1.64

CSCSC(C)=O < CC1(S)CSCO1 < CSCOC(C)=S < C=C(S)OCSC
0.00, 0.34, 0.54, 1.31